Lowest calculated barriers found (gas phase, electronic energies; relative to separate molecules; products apart, ions in contact; closed-shell steps only; from a machine-learned potential)

# CCC[C@H](C=S)O[C@H]1C=CC1

| product | barrier (kcal/mol) | reaction energy (kcal/mol) | kind |
|---|---|---|---|
| CCCC1=CS[C@H]2CC[C@H]2O1 | 38.5 ± 0.8 | -30.3 ± 0.8 |  |
| CCC[C@H](C=S)OC1[C@@H]2C[C@@H]12 | 85.1 ± 0.8 | 20.6 ± 0.8 |  |


# CP(C)CCCS(C)=O

| product | barrier (kcal/mol) | reaction energy (kcal/mol) | kind |
|---|---|---|---|
| C=CCP(C)C.CSO | 39.1 ± 0.6 | 19.4 ± 0.6 |  |
| [CH2-][S+](O)CCCP(C)C | 49.9 ± 0.6 | 28.2 ± 0.6 | [1,3] hydrogen shift |
| CP(C)CC[CH-][S+](C)O | 52.5 ± 0.6 | 28.4 ± 0.6 | [1,3] hydrogen shift |
| [CH2-][S+](C)OCCP(C)C | 87.0 ± 0.6 | 36.0 ± 0.6 | [1,3] shift of a group |


# C#CC(C)(C=S)NC

| product | barrier (kcal/mol) | reaction energy (kcal/mol) | kind |
|---|---|---|---|
| C#C/C(C)=C/S.C=N | 39.4 ± 0.6 | 11.6 ± 0.6 |  |
| CNC1=C=CSC1C | 44.9 ± 0.6 | -3.0 ± 0.6 |  |
| CN[C@]1(C)C2=CS[C@H]21 | 45.4 ± 2.1 | 32.5 ± 0.6 |  |
| CNC(C)=C=CC=S | 47.4 ± 0.6 | -13.3 ± 0.6 | [1,3] shift of a group |


# [N-]=[N+]=NCCCBr

| product | barrier (kcal/mol) | reaction energy (kcal/mol) | kind |
|---|---|---|---|
| N#N.N=CCCBr | 43.0 ± 2.1 | -51.3 ± 0.5 | loss of nitrogen |
| C=NCCBr.N#N | 44.9 ± 2.1 | -43.3 ± 0.5 | loss of nitrogen |
| C=CCBr.[N-]=[N+]=N | 47.8 ± 0.5 | 19.8 ± 0.5 |  |
| N=N/N=C/CCBr | 59.7 ± 0.5 | 11.4 ± 0.5 | [1,4] hydrogen shift |
| Br.C=CCN=[N+]=[N-] | 61.0 ± 0.5 | 22.2 ± 0.5 | loss of hydrogen bromide |
| C1CN=[N+]=NC1.[Br-] | 72.5 ± 2.1 | 64.9 ± 2.1 | loss of bromide |
| BrN1CCCN=N1 | 74.0 ± 0.5 | 25.2 ± 0.5 |  |


# C#CCCCC

| product | barrier (kcal/mol) | reaction energy (kcal/mol) | kind |
|---|---|---|---|
| C=C=C.C=CC | 59.2 ± 0.3 | 24.1 ± 0.3 | loss of propene |
| C=C1CCCC1 | 81.5 ± 2.0 | -27.6 ± 0.2 |  |
| C=C=CCCC | 82.1 ± 2.0 | -0.4 ± 0.2 | [1,3] shift of a group |
| C=C1CC1CC | 84.3 ± 0.3 | 4.7 ± 0.2 |  |


# CC(F)(F)C#N.Cn1[nH]c(=O)onco1

| product | barrier (kcal/mol) | reaction energy (kcal/mol) | kind |
|---|---|---|---|
| Cn1nc(OC(=N)C(C)(F)F)onco1 | 25.7 ± 1.1 | 2.4 ± 1.1 | addition |


# CC(=O)CCCS

| product | barrier (kcal/mol) | reaction energy (kcal/mol) | kind |
|---|---|---|---|
| CC1(O)CCCS1 | 37.8 ± 0.5 | -6.1 ± 0.5 |  |
| C/C(O)=C\CCS | 69.9 ± 0.5 | 12.0 ± 0.5 | [1,3] hydrogen shift |
| C=C(O)CCCS | 70.7 ± 0.5 | 12.4 ± 0.5 | [1,3] hydrogen shift |
| C=CCC(C)=O.S | 75.9 ± 0.5 | 22.6 ± 0.5 | loss of hydrogen sulfide |
| C=CCS.CC=O | 81.5 ± 0.5 | 31.0 ± 0.5 | loss of acetaldehyde |
| C=S.CCC(C)=O | 81.7 ± 0.5 | 27.1 ± 0.5 |  |


# COCCCCOC(C)=O

| product | barrier (kcal/mol) | reaction energy (kcal/mol) | kind |
|---|---|---|---|
| C=CCCOC.CC(=O)O | 55.3 ± 0.4 | 15.4 ± 0.4 | loss of acetic acid |
| C=C(O)OCCCCOC | 75.6 ± 0.4 | 25.2 ± 0.4 | [1,3] hydrogen shift |
| COC[C@H]1CCO[C@@]1(C)O | 87.8 ± 0.4 | 5.8 ± 0.4 |  |
| C=O.CCCCOC(C)=O | 88.7 ± 2.0 | 8.7 ± 0.4 | loss of formaldehyde |
| C.CC(=O)OCCCC=O | 91.8 ± 2.0 | -2.0 ± 0.4 | loss of methane |
| COCCCC=O.C[C]O | 107.9 ± 0.4 | 80.0 ± 0.4 |  |


# BC(N)(O)C#C

| product | barrier (kcal/mol) | reaction energy (kcal/mol) | kind |
|---|---|---|---|
| C#CC1(O)[BH2-][NH2+]1 | 2.7 ± 0.4 | -15.1 ± 0.4 | ring closure (ring of 3) |
| C#C[BH2-]C(N)=[OH+] | 5.4 ± 0.4 | -36.3 ± 0.5 | [1,2] shift of a group |


# C=C=C=C(O)P.F[C@H]1C(=S)[C@@H]1F

| product | barrier (kcal/mol) | reaction energy (kcal/mol) | kind |
|---|---|---|---|
| C=C=C(SC1[C@H](F)[C@H]1F)C(=O)P | 8.1 ± 0.8 | -56.5 ± 0.8 | addition |
| C=C=C(SC1[C@H](F)[C@H]1F)C(O)=P | 9.5 ± 0.8 | -49.2 ± 0.9 | addition |
| C=C=C(S[C]C(F)CF)C(=O)P | 43.0 ± 0.9 | -29.4 ± 0.9 |  |


# COCC1SCCC1(C)C

| product | barrier (kcal/mol) | reaction energy (kcal/mol) | kind |
|---|---|---|---|
| C=CC(C)(C)C(S)COC | 77.7 ± 2.1 | 23.8 ± 0.7 |  |


# CCC(C)(C)CCS

| product | barrier (kcal/mol) | reaction energy (kcal/mol) | kind |
|---|---|---|---|
| C=CC(C)(C)CC.S | 72.1 ± 0.6 | 19.7 ± 0.6 | loss of hydrogen sulfide |
| C=S.CCC(C)(C)C | 81.0 ± 0.6 | 25.2 ± 0.6 |  |
| C=C(C)CCS.CC | 84.7 ± 0.6 | 20.8 ± 0.6 | loss of ethane |
| CC1(C)CCCC1.S | 95.6 ± 2.1 | 4.0 ± 0.6 | loss of hydrogen sulfide |
| CC.CC(C)=CCS | 110.2 ± 0.6 | 19.9 ± 0.6 | loss of ethane |